Calculated relative energies of isomers, kcal/mol (gas phase, no zero-point energy; best shapes found; from a machine-learned potential, ±0.6 kcal/mol)

CN(C)C12[BH2-][S+]1C=NC2  0.0
C[N+]1(C)C=NCC12[BH2-]S2  3.4
CN(C)C12[BH2-][S+]1[C]NC2  24.0

---

C/C=C(\CC)SC=O  0.0
CCC(=S)C(C)C=O  2.5
C/C=C1\SCOC1C  2.8
C/C=C1/SCOC1C  5.0
C=C[C@]1(CC)S[C@@H]1O  12.4